Computed reactions and their energies (gas phase, no zero-point energy; products apart)

From COC(C)(F)C(=O)/C=C\CS

| product | reaction energy (kcal/mol) |
|---|---|
| CO[C@@](C)(F)C(=O)C[C@@H]1CS1 | -3.3 ± 0.8 |
| C=C/C=C(\OS)C(C)(F)OC | 29.0 ± 0.8 |
| COC(C)(F)/C([O-])=C/CC=[SH+] | 56.2 ± 2.1 |
| COC(C)(F)C(O)=C=CCS | 25.4 ± 0.8 |
| CC(=O)C(=O)/C=C\CS.CF | 10.5 ± 0.8 |
| COC(C)F.O=C=C/C=C/S | 23.5 ± 0.8 |

From C=C(C)O[C@@](C)(O)[C@H]([SiH3])N=N

| product | reaction energy (kcal/mol) |
|---|---|
| CC(=O)C([SiH3])N=N.CC(C)=O | -8.3 ± 0.8 |
| C=C(C)OC(C)=O.N/N=C/[SiH3] | -6.5 ± 0.8 |

From CN[SiH](SC)C(=O)Cl

| product | reaction energy (kcal/mol) |
|---|---|
| CN[SiH](Cl)SC.[C-]#[O+] | -24.8 ± 0.6 |
| CS[SiH]1C(=O)N1C.Cl | 33.3 ± 0.6 |
| CN[Si](Cl)(C=O)SC | -22.5 ± 0.6 |
| C/[NH+]=[Si-]\SC.O=CCl | 30.3 ± 0.6 |

From C/C(N)=C/CN=C=C=S

| product | reaction energy (kcal/mol) |
|---|---|
| C=CC(C)(N)C(=S)C#N | -34.2 ± 2.1 |